Computed reactant, transition state and product (gas phase, electronic energies; ±1 kcal/mol)

COP(=O)(OC)Oc1ccc(O)cc1 → COP(=O)(OC)OC1=CCC(=O)C=C1 (hydrogen shift)

25
reactant, positions in Å
C -0.59 2.05 -0.57
C -0.17 0.77 -0.22
C -1.06 -0.29 -0.23
C -2.38 -0.06 -0.59
C -2.81 1.21 -0.94
C -1.91 2.27 -0.93
O 1.17 0.66 0.12
P 1.95 -0.65 0.58
O 3.34 -0.32 0.84
O 1.66 -1.74 -0.52
C 2.33 -1.60 -1.78
O 1.11 -1.27 1.75
C 1.20 -0.63 3.03
O -4.10 1.49 -1.31
H 0.13 2.85 -0.55
H -0.74 -1.29 0.04
H -3.09 -0.89 -0.60
H -2.25 3.25 -1.21
H 1.95 -0.73 -2.31
H 3.40 -1.51 -1.62
H 2.11 -2.50 -2.34
H 0.71 -1.29 3.73
H 2.24 -0.49 3.31
H 0.69 0.33 3.00
H -4.61 0.67 -1.28

25
transition state, 73.3 kcal/mol above the reactant
C -0.67 2.11 -0.31
C -0.24 0.75 -0.19
C -1.13 -0.28 -0.24
C -2.51 0.04 -0.49
C -2.85 1.39 -0.83
C -1.97 2.46 -0.57
O 1.12 0.64 0.02
P 1.91 -0.69 0.42
O 3.31 -0.37 0.62
O 1.55 -1.77 -0.66
C 2.22 -1.68 -1.93
O 1.12 -1.31 1.63
C 1.23 -0.64 2.90
O -3.91 1.40 -1.56
H 0.10 2.87 -0.22
H -0.83 -1.30 -0.04
H -3.25 -0.46 0.14
H -2.27 3.49 -0.72
H 1.86 -0.82 -2.48
H 3.29 -1.61 -1.78
H 1.98 -2.60 -2.46
H 0.75 -1.29 3.63
H 2.27 -0.49 3.16
H 0.71 0.32 2.86
H -3.50 0.07 -1.49

25
product, +17.9 kcal/mol relative to the reactant
C -0.65 2.14 -0.46
C -0.26 0.75 -0.23
C -1.14 -0.25 -0.28
C -2.58 0.02 -0.57
C -2.96 1.46 -0.88
C -1.91 2.48 -0.76
O 1.09 0.64 0.04
P 1.87 -0.69 0.47
O 3.26 -0.36 0.73
O 1.57 -1.75 -0.65
C 2.27 -1.61 -1.90
O 1.03 -1.33 1.63
C 1.12 -0.72 2.92
O -4.10 1.75 -1.21
H 0.14 2.88 -0.38
H -0.84 -1.27 -0.11
H -3.20 -0.28 0.28
H -2.20 3.51 -0.94
H 1.91 -0.74 -2.44
H 3.34 -1.52 -1.71
H 2.06 -2.51 -2.46
H 0.63 -1.40 3.61
H 2.16 -0.58 3.20
H 0.60 0.23 2.92
H -2.93 -0.59 -1.41

Bond lengths, start to saddle to product (Å; atoms in order): O14–H25 0.96, 1.39, 2.62; C4–H25 2.44, 1.41, 1.09